Calculated reactions (gas phase, no zero-point energy; relative to the pair in contact; ±1 kcal/mol)

reactant: CS(=O)(=O)CN=C=N.O=[N+]=O
product: CS(=O)(=O)CN([O-])C#[NH+].N#[O+]
barrier: 24.6 kcal/mol

reactant: CS(=O)(=O)CN=C=N.O=[N+]=O
product: CS(=O)/C=N/C#[NH+].O=[N+]([O-])O
barrier: 64.9 kcal/mol


reactant: CC(=O)[O-].O=C1C=C(Cc2ccccc2)C(=O)N1
product: CC(=O)OC1C(=O)NC([O-])=C1Cc1ccccc1
barrier: 13.9 kcal/mol


reactant: C#CCC1=CC(=O)NC1=O.CC(=O)[O-]
product: C#CCC1(OC(C)=O)C=C([O-])NC1=O
barrier: 12.7 kcal/mol

reactant: C#CCC1=CC(=O)NC1=O.CC(=O)[O-]
product: [CH-]=C(CC1=CC(=O)NC1=O)OC(C)=O
barrier: 25.1 kcal/mol

reactant: C#CCC1=CC(=O)NC1=O.CC(=O)[O-]
product: CC(=O)O/C=[C-]/CC1=CC(=O)NC1=O
barrier: 35.5 kcal/mol